Lowest calculated barriers found (gas phase, electronic energies; relative to separate molecules; products apart, ions in contact; closed-shell steps only; machine-learned potential)

{"reactant": "C=CC1=C2C(=O)C12", "reactions_kcal_mol": [{"product": "C=CC1=CC1=C=O", "barrier": 17.6, "reaction_energy": -6.6, "error": 0.3, "type": "ring opening"}]}


{"reactant": "COC(C)C1=NC/C1=N/CO", "reactions_kcal_mol": [{"product": "C=NC(=C=NCO)C(C)OC", "barrier": 39.8, "reaction_energy": 10.7, "error": 0.8, "type": "ring opening"}, {"product": "C=O.COC(C)C1=NCC1=N", "barrier": 51.0, "reaction_energy": 19.1, "error": 0.8, "type": "loss of formaldehyde"}, {"product": "CO/C(C)=C1/NC/C1=N/CO", "barrier": 81.5, "reaction_energy": 5.8, "error": 0.8, "type": "[1,3] hydrogen shift"}]}


{"reactant": "CC1(C#N)CCC(=O)C1(C)C", "reactions_kcal_mol": [{"product": "CC1(C#N)CC=C(O)C1(C)C", "barrier": 76.2, "reaction_energy": 11.2, "error": 0.8, "type": "[1,3] hydrogen shift"}, {"product": "C=C(C)C(C)(C#N)CCC=O", "barrier": 81.3, "reaction_energy": 24.9, "error": 0.8}, {"product": "CC(C)C(C)(C#N)CC=C=O", "barrier": 85.8, "reaction_energy": 24.0, "error": 0.8}, {"product": "C[C@@]12CN[C][C@]1(C)CCC2=O", "barrier": 91.3, "reaction_energy": 36.6, "error": 0.8}]}


{"reactant": "C[BH2-]C(F)C=[N+](C)C", "reactions_kcal_mol": [{"product": "CBC(F)CN(C)C", "barrier": 3.9, "reaction_energy": -18.9, "error": 0.6, "type": "[1,3] hydrogen shift"}, {"product": "CBC(CF)N(C)C", "barrier": 11.8, "reaction_energy": -18.2, "error": 0.6}]}


{"reactant": "CC1=C(NN)C(O)CO1", "reactions_kcal_mol": [{"product": "CC(=O)/C(NN)=C(\\C)O", "barrier": 67.0, "reaction_energy": -13.1, "error": 0.6}, {"product": "C[C@@H]1OC[C@H](O)/C1=N\\N", "barrier": 71.7, "reaction_energy": -7.2, "error": 0.6, "type": "[1,3] hydrogen shift"}, {"product": "CO/C(C)=C(\\C=O)NN", "barrier": 91.9, "reaction_energy": 9.7, "error": 0.6}]}


{"reactant": "N#CC1=C([O-])NC(=O)C1C#N", "reactions_kcal_mol": [{"product": "N#CC1(C#N)C=C([O-])NC1=O", "barrier": 50.9, "reaction_energy": 19.7, "error": 0.8, "type": "[1,2] shift of a group"}, {"product": "N#C/C=C(/C#N)[C-]=O.N=C=O", "barrier": 70.8, "reaction_energy": 57.7, "error": 0.8, "type": "retro-[3+2] cycloaddition"}]}


{"reactant": "C/C=C(/C)PS.CC=C=C(C)P", "reactions_kcal_mol": [{"product": "C/C=C\\C(C)(P)P(S)/C(C)=C\\C", "barrier": 22.7, "reaction_energy": -32.2, "error": 0.8, "type": "addition"}, {"product": "C/C=C(/C(C)=P)C(C)(CC)PS", "barrier": 33.4, "reaction_energy": -28.5, "error": 0.9, "type": "addition"}, {"product": "CC#C[C@@](C)(P)[C@@H](C)[C@@H](C)PS", "barrier": 37.8, "reaction_energy": -16.3, "error": 0.8, "type": "addition"}]}


{"reactant": "CPC(C)(N)CCl", "reactions_kcal_mol": [{"product": "CPCC(C)(N)Cl", "barrier": 40.2, "reaction_energy": -4.4, "error": 0.5}, {"product": "CCC(=N)PC.Cl", "barrier": 57.1, "reaction_energy": 12.6, "error": 0.5, "type": "loss of hydrogen chloride"}, {"product": "CPC(C)([NH3+])[CH-]Cl", "barrier": 68.4, "reaction_energy": 64.0, "error": 0.5, "type": "[1,3] hydrogen shift"}, {"product": "C.CPC(=N)CCl", "barrier": 83.7, "reaction_energy": 17.6, "error": 2.1, "type": "loss of methane"}, {"product": "CC(=N)CCl.CP", "barrier": 86.0, "reaction_energy": 19.4, "error": 0.5}, {"product": "CCl.CPC(C)=N", "barrier": 86.9, "reaction_energy": 18.3, "error": 0.5, "type": "loss of chloromethane"}]}


{"reactant": "C=C1ONCN(O)C1=O", "reactions_kcal_mol": [{"product": "C=NOC(=C)/C(O)=N/O", "barrier": 49.8, "reaction_energy": 8.1, "error": 0.6}, {"product": "C=NOC(=C)C(=O)NO", "barrier": 55.7, "reaction_energy": 4.5, "error": 0.6}, {"product": "C=C1ONC=NC1=O.O", "barrier": 72.0, "reaction_energy": -20.7, "error": 0.6, "type": "loss of water"}, {"product": "CC12ON1CN(O)C2=O", "barrier": 76.3, "reaction_energy": -0.7, "error": 0.7}]}


{"reactant": "C=C(NC)C(C)(O)O", "reactions_kcal_mol": [{"product": "C=C(NC)C(C)=O.O", "barrier": 46.6, "reaction_energy": 5.0, "error": 0.6, "type": "loss of water"}, {"product": "C/N=C(/C)C(C)(O)O", "barrier": 66.9, "reaction_energy": 3.1, "error": 0.6, "type": "[1,3] hydrogen shift"}, {"product": "C=C(O)C(=C)NC.O", "barrier": 71.9, "reaction_energy": 19.1, "error": 0.6, "type": "loss of water"}, {"product": "[CH-]=C([NH2+]C)C(C)(O)O", "barrier": 76.5, "reaction_energy": 69.5, "error": 0.6, "type": "[1,3] hydrogen shift"}, {"product": "C.C=C(NC)C(=O)O", "barrier": 87.2, "reaction_energy": -4.0, "error": 0.6, "type": "loss of methane"}]}


{"reactant": "C=C(PC)SC.CC1(C#N)CS1", "reactions_kcal_mol": [{"product": "C/P=C(/CC(=N)C1(C)CS1)SC", "barrier": 32.0, "reaction_energy": -14.9, "error": 0.9, "type": "addition"}, {"product": "C/P=C(\\C/N=C/C1(C)CS1)SC", "barrier": 35.6, "reaction_energy": -5.2, "error": 0.9, "type": "addition"}, {"product": "C=C(SC)P(C)C(=N)C1(C)CS1", "barrier": 48.8, "reaction_energy": -13.8, "error": 0.8, "type": "addition"}]}


{"reactant": "CC1(N=S)COCO1", "reactions_kcal_mol": [{"product": "C/C(COC=O)=N/S", "barrier": 26.9, "reaction_energy": -30.0, "error": 2.1}, {"product": "CC1=NSOCOC1", "barrier": 50.1, "reaction_energy": -13.9, "error": 2.1, "type": "[1,3] shift of a group"}, {"product": "C=O.CC1=NSCO1", "barrier": 55.6, "reaction_energy": -10.9, "error": 2.1, "type": "loss of formaldehyde"}, {"product": "SN1CC12COCO2", "barrier": 55.9, "reaction_energy": 7.6, "error": 2.1}]}